Computed reactions, easiest found (electronic energies, gas phase; reactants and products apart; closed-shell steps only)

reactant: N/C=C1/S[C@H](F)[C@H](Cl)[C@H]1N
product: N.N=CC1=C[C@@H](Cl)[C@@H](F)S1
reaction energy: 0.69 ± 0.03 eV
barrier: 2.02 ± 0.03 eV

reactant: N/C=C1/S[C@H](F)[C@H](Cl)[C@H]1N
product: N.N/C=C1\C=C(Cl)C(F)S1
reaction energy: 0.63 ± 0.03 eV
barrier: 2.73 ± 0.03 eV

reactant: N/C=C1/S[C@H](F)[C@H](Cl)[C@H]1N
product: N=C[C@H]1S[C@H](F)[C@H](Cl)[C@H]1N
reaction energy: 0.17 ± 0.03 eV
barrier: 3.17 ± 0.03 eV


reactant: C[C@]12C=C[C@H](C1)O2
product: CC1=C[C@H]2O[C@H]2C1
reaction energy: -0.90 ± 0.01 eV
barrier: 1.35 ± 0.02 eV

reactant: C[C@]12C=C[C@H](C1)O2
product: CC1=C[C@@H]2C[C@@H]2O1
reaction energy: -0.88 ± 0.01 eV
barrier: 1.48 ± 0.01 eV

reactant: C[C@]12C=C[C@H](C1)O2
product: C=C(C)/C=C\C=O
reaction energy: -1.11 ± 0.01 eV
barrier: 1.76 ± 0.09 eV

reactant: C[C@]12C=C[C@H](C1)O2
product: C=C/C=C\C(C)=O
reaction energy: -1.37 ± 0.01 eV
barrier: 1.94 ± 0.02 eV


reactant: O=C1CBC=C1Cl
product: C=C1OBC=C1Cl
reaction energy: -0.95 ± 0.02 eV
barrier: 2.19 ± 0.02 eV

reactant: O=C1CBC=C1Cl
product: C=B/C=C(/Cl)C=O
reaction energy: 1.77 ± 0.02 eV
barrier: 2.93 ± 0.02 eV

reactant: O=C1CBC=C1Cl
product: OC1=CBC=C1Cl
reaction energy: 0.65 ± 0.02 eV
barrier: 3.19 ± 0.02 eV

reactant: O=C1CBC=C1Cl
product: O=C=CB/C=C/Cl
reaction energy: 0.25 ± 0.02 eV
barrier: 3.70 ± 0.02 eV

reactant: O=C1CBC=C1Cl
product: OC1=C(Cl)C=BC1
reaction energy: 2.26 ± 0.02 eV
barrier: 4.11 ± 0.02 eV


reactant: CN/C=C(/S)NC
product: CN/C=C(/[S-])[NH2+]C
reaction energy: 0.60 ± 0.02 eV
barrier: 1.46 ± 0.02 eV


reactant: N#C[C@H](N)[C@H](S)Cl
product: Cl.N#CC(N)C=S
reaction energy: 0.76 ± 0.02 eV
barrier: 2.25 ± 0.02 eV


reactant: CC1(N)CP1.CC1NO1
product: CC(=N)CPNC(C)O
reaction energy: -3.40 ± 0.03 eV
barrier: 1.49 ± 0.09 eV

reactant: CC1(N)CP1.CC1NO1
product: C=C(C)N.CC=O.N=P
reaction energy: -1.25 ± 0.03 eV
barrier: 1.58 ± 0.09 eV


reactant: NOC(O)C=C=C=O
product: C#CC=O.NOC=O
reaction energy: 0.26 ± 0.02 eV
barrier: 1.98 ± 0.02 eV

reactant: NOC(O)C=C=C=O
product: NO.O=C=C=CC=O
reaction energy: 0.64 ± 0.02 eV
barrier: 2.13 ± 0.02 eV

reactant: NOC(O)C=C=C=O
product: O=C1C=CC(O)ON1
reaction energy: -1.98 ± 0.02 eV
barrier: 2.54 ± 0.03 eV

reactant: NOC(O)C=C=C=O
product: NOC1C=C=C(O)O1
reaction energy: 0.87 ± 0.02 eV
barrier: 2.98 ± 0.02 eV


reactant: COC#CNC(C)N
product: CC=N.COC=C=N
reaction energy: 0.12 ± 0.02 eV
barrier: 1.58 ± 0.02 eV

reactant: COC#CNC(C)N
product: C=CN.COC=C=N
reaction energy: 0.25 ± 0.02 eV
barrier: 1.91 ± 0.02 eV

reactant: COC#CNC(C)N
product: COC#C[N-]C(C)[NH3+]
reaction energy: 1.94 ± 0.02 eV
barrier: 2.17 ± 0.02 eV

reactant: COC#CNC(C)N
product: C/C=N\C#COC.N
reaction energy: 0.52 ± 0.02 eV
barrier: 2.24 ± 0.02 eV


reactant: CC1(C#CN=C=C=O)CC1=O
product: C=C([O-])C(C)=C=C=[N+]=C=C=O
reaction energy: 0.27 ± 0.10 eV
barrier: 0.75 ± 0.09 eV


reactant: [BH3-]C(C=[OH+])[Si](C)(C)C
product: BC(CO)[Si](C)(C)C
reaction energy: -0.72 ± 0.02 eV
barrier: 0.07 ± 0.02 eV

reactant: [BH3-]C(C=[OH+])[Si](C)(C)C
product: BC(O)C[Si](C)(C)C
reaction energy: -0.49 ± 0.02 eV
barrier: 0.37 ± 0.02 eV

reactant: [BH3-]C(C=[OH+])[Si](C)(C)C
product: B/C=C/O.C[SiH](C)C
reaction energy: 0.18 ± 0.02 eV
barrier: 0.67 ± 0.03 eV

reactant: [BH3-]C(C=[OH+])[Si](C)(C)C
product: B.C[Si](C)(C)CC=O
reaction energy: 0.30 ± 0.02 eV
barrier: 2.68 ± 0.03 eV


reactant: CC/C(=N\SC)OC
product: CCC(=O)N(C)SC
reaction energy: -0.62 ± 0.02 eV
barrier: 2.32 ± 0.03 eV

reactant: CC/C(=N\SC)OC
product: C=S.CCC(=N)OC
reaction energy: 0.76 ± 0.02 eV
barrier: 2.55 ± 0.03 eV

reactant: CC/C(=N\SC)OC
product: C.C/C=C(/N=S)OC
reaction energy: 1.98 ± 0.09 eV
barrier: 3.36 ± 0.02 eV

reactant: CC/C(=N\SC)OC
product: C=O.CC[C]NSC
reaction energy: 2.81 ± 0.02 eV
barrier: 3.91 ± 0.02 eV


reactant: C[C@H]1C[C@]1(Br)[C@@H]1CO1
product: C[C@H]1C[C@]1(Br)CC=O
reaction energy: -0.87 ± 0.02 eV
barrier: 2.66 ± 0.09 eV

reactant: C[C@H]1C[C@]1(Br)[C@@H]1CO1
product: CC(=O)[C@@]1(Br)C[C@@H]1C
reaction energy: -1.26 ± 0.02 eV
barrier: 2.69 ± 0.09 eV